Easiest computed reactions found for C#CC(C)(C)C, by partner (gas phase, electronic energies; relative to separate molecules; closed-shell steps only; from a machine-learned potential)

barrier and reaction energy in kJ/mol
ozone → CC(C)(C)C1=COOO1   29 ± 2   -267 ± 2
formonitrile oxide → CC(C)(C)c1ccno1   54 ± 3   -342 ± 3
cyclopentadiene → CC(C)(C)C1=C[C@@H]2C=C[C@H]1C2   105 ± 2   -136 ± 2
1,3-butadiene → CC(C)(C)C1=CCC=CC1   109 ± 2   -235 ± 2
boron trifluoride → CC(C)(C)/C(F)=C/B(F)F   117 ± 3   7 ± 3
acetic acid → C=C(OC(C)=O)C(C)(C)C   124 ± 2   -108 ± 2
formic acid → C=C(OC=O)C(C)(C)C   127 ± 2   -108 ± 2
hydrogen bromide → C=C(Br)C(C)(C)C   129 ± 2   -133 ± 2
methyl hydroperoxide → C=C(OOC)C(C)(C)C   195 ± 2   -143 ± 2
methanethiol → C=C(SC)C(C)(C)C   203 ± 2   -152 ± 2
water → C=C(O)C(C)(C)C   221 ± 1   -124 ± 1